Calculated barriers (gas phase, no zero-point energy; machine-learned potential, ±0.6 kcal/mol)

# C=C(O)C([SiH3])OC(C)C

| product | barrier (kcal/mol) |
|---|---|
| C/C(O)=C\[SiH3].CC(C)=O | 47.5 |
| C/C(O)=C/[SiH3].CC(C)=O | 47.6 |
| CC(=[OH+])C([SiH2-])OC(C)C | 55.8 |
| CC(=O)C([SiH3])OC(C)C | 56.7 |
| C=C=C([SiH3])OC(C)C.O | 79.3 |